Calculated reactions and barriers (electronic energies, gas phase; products apart)

C[CH:1]1C=C(Br)[P:2](F)[C:3]1=S>>C/[C:1](=C/C(Br)=[P:2]/F)[CH:3]=S
broken C1–H4, P2–C3; formed C3–H4
barrier 179 ± 3 kJ/mol, ΔE = +62 ± 3 kJ/mol

FP1C(Br)=C[CH:2]([CH3:1])[C:3]1=[S:4]>>FP1C(Br)=C[C@H:2]2[C@:3]1([CH3:1])[S:4]2
broken C1–C2; formed C1–C3, C2–S4
barrier 240 ± 3 kJ/mol, ΔE = -20 ± 3 kJ/mol

C[CH:1]1C=C(Br)P(F)C1=[S:2]>>C[C:1]1=CC(Br)=P(F)=C1[SH:2]
broken C1–H3; formed S2–H3
barrier 270 ± 3 kJ/mol, ΔE = -12 ± 3 kJ/mol

C[CH:1]1C=C(Br)[P:2]([F:3])C1=S>>C[C:1]1=CC(Br)=[P:2]C1=S.[FH:3]
broken C1–H4, P2–F3; formed F3–H4
barrier 273 ± 3 kJ/mol, ΔE = +107 ± 3 kJ/mol

C[CH:1]1C=[C:2](Br)P(F)[C:3]1=[S:4]>>C[C:1]1=C[C@:2]2(Br)P(F)[C@:3]12[SH:4]
broken C1–H5; formed C2–C3, S4–H5
barrier 337 ± 9 kJ/mol, ΔE = +120 ± 3 kJ/mol